Isomers, calculated energies in kcal/mol (gas phase, electronic energies; best shapes found; machine-learned potential, ±0.6 kcal/mol)

isomer,energy
COC(=N)N(C#N)[Si](C)(C)C,0.0
CC[SiH](C)N(C#N)C(=N)OC,14.6
COC(=N)N(C#N)C[SiH](C)C,38.0
COC(=N)N=C=NC[SiH](C)C,41.9

isomer,energy
C=C(/N=C\SCC)C(C)N,0.0
CCS[C@H]1CC([C@H](C)N)=N1,5.2
CCS/C=N\[C@]1(C)N[C@@H]1C,8.0

isomer,energy
O=C[C@H]1CCC=C[C@@H]1C(F)F,0.0
FC(F)[C@@H]1[C@@H]2CC=C[C@H]1OC2,5.4
O[C@H]1[C@H]2C=C(C(F)F)[C@@H]1CC2,6.2

isomer,energy
NN1CCNC1=O,0.0
NN1CCN=C1O,18.1
NNCCN=C=O,20.6
C=NC(=O)N(C)N,23.1
OC12NCCN1N2,35.2
N=NCCN[C]O,59.7
[NH3+]N1[CH-]CNC1=O,71.0

isomer,energy
N#C[C@H]1C[C@@H]2CC[C@H]1CCO2,0.0
N#C[C@H]1C=CCC[C@H]1CCO,4.3
N#C/C=C\CC/C=C/CCO,24.0
C=CCC(C#N)C(=C)CCO,28.0

isomer,energy
N[C@H](F)[C@@]1(Br)OCOC=C1Cl,0.0
N[C@H](F)[C@@]1(Br)OC[C@@]1(Cl)C=O,8.3
NC(F)/C(OCBr)=C(\Cl)C=O,10.6
N[C@H](F)[C@@](Cl)(Br)C1=COCO1,11.2

isomer,energy
C/C(C=N)=C1/CCC1F,0.0
C=CC(=C/F)/C(C)=C/N,0.4
C/C(=C\N)C1=CCC1F,1.6
C/C(CN)=C1\C=CC1F,12.5
C/C(=C\N)[C@]12C[C@H]1[C@@H]2F,24.7

isomer,energy
CCC1=NCCN1C,0.0
C/C=C1\NCCN1C,11.1
C/C=N\C(CC)=N\C,15.5
CC=C=NCCNC,34.8
CCC1=N[CH-]C[NH+]1C,57.2

isomer,energy
CCCN1CNC(C)C1,0.0
C=NC(C)CNCCC,8.7
C/C=N\CN(C)CCC,13.8
C=CNCN(C)CCC,16.0

isomer,energy
NC(=O)[C@H]1N[SiH2][C@@H](O)N1,0.0
NC(=O)C(N)N[SiH2]C=O,2.2
N[SiH2]C(O)/N=C/C(N)=O,2.6
N=C(O)[C@H]1N[SiH2][C@@H](O)N1,14.4